Lowest calculated barriers found (gas phase, electronic energies; reactants and products apart; closed-shell steps only; machine-learned potential)

Reactions of ON(S)C1=COC1

| product | barrier (kcal/mol) | reaction energy (kcal/mol) |
|---|---|---|
| C=C(C=O)N(O)S | 29 ± 1 | -28 ± 1 |
| O.S=NC1=COC1 | 35 ± 1 | -22 ± 2 |
| O=C/C(CS)=N\O | 41 ± 2 | -50 ± 1 |
| O=C/C(CO)=N\S | 41 ± 2 | -65 ± 1 |

Reactions of CC[C@H](O)[C@@H](C)NO

| product | barrier (kcal/mol) | reaction energy (kcal/mol) |
|---|---|---|
| CC[C@H](O)[C@@H](C)[NH2+][O-] | 51 ± 1 | +14 ± 1 |

Reactions of C=C=C(F)C=N.CC(F)CCCl

| product | barrier (kcal/mol) | reaction energy (kcal/mol) |
|---|---|---|
| C=C(/C(F)=C\N)[C@H](Cl)C[C@@H](C)F | 42 ± 1 | -38 ± 1 |
| C=C(/C(F)=C\N)[C@H](CCl)[C@@H](C)F | 47 ± 1 | -34 ± 1 |
| C=C(CC(F)CCCl)/C(F)=C\N | 48 ± 1 | -37 ± 1 |

Reactions of N#CCCC(F)F

| product | barrier (kcal/mol) | reaction energy (kcal/mol) |
|---|---|---|
| F.N#CC/C=C\F | 70 ± 1 | +23 ± 1 |
| F.N#CC/C=C/F | 70 ± 1 | +24 ± 1 |
| C=C(F)F.C=C=N | 88 ± 1 | +55 ± 1 |
| FC(F)CC1C=N1 | 90 ± 2 | +44 ± 1 |
| N=C=CCC(F)F | 93 ± 1 | +26 ± 1 |
| N#CCC(F)CF | 103 ± 1 | +9 ± 1 |
| N=C1CC1C(F)F | 110 ± 1 | +40 ± 1 |
| C=CF.N#CCF | 114 ± 1 | +41 ± 1 |